Isomers by computed energy, kcal/mol (gas phase, electronic energies; best shapes found; machine-learned potential, ±0.6 kcal/mol)

CC(N)C(=O)F  0.0
CC/N=C(/O)F  10.4
C[C@H]1N[C@]1(O)F  29.2

CS(=O)(=O)OCCCCN  0.0
C=S(=O)(O)OCCCCN  49.4
C[SH]1(=O)OCCC(CN)O1  66.2